Easiest reactions found, calculated (gas phase, electronic energies; products apart; closed-shell steps only; machine-learned potential)

reactant: CCC(O)CC[SiH3]
product: CCC1CC[SiH2]O1.[H][H]
barrier: 41.2 ± 0.5 kcal/mol
reaction energy: -11.2 ± 0.5 kcal/mol

reactant: CCC(O)CC[SiH3]
product: CCC(CC)O[SiH3]
barrier: 58.9 ± 0.5 kcal/mol
reaction energy: -23.4 ± 0.5 kcal/mol

reactant: CCC(O)CC[SiH3]
product: CC/C=C/C[SiH3].O
barrier: 69.7 ± 0.5 kcal/mol
reaction energy: 12.0 ± 0.5 kcal/mol

reactant: CCC(O)CC[SiH3]
product: C/C=C/CC[SiH3].O
barrier: 70.8 ± 0.5 kcal/mol
reaction energy: 12.8 ± 0.5 kcal/mol

reactant: CCC(O)CC[SiH3]
product: CCC1CC1.O[SiH3]
barrier: 72.5 ± 0.5 kcal/mol
reaction energy: -1.0 ± 0.5 kcal/mol

reactant: CCC(O)CC[SiH3]
product: CCCCC[SiH2]O
barrier: 77.7 ± 0.5 kcal/mol
reaction energy: -39.2 ± 0.5 kcal/mol

reactant: CCC(O)CC[SiH3]
product: CCC=O.CC[SiH3]
barrier: 88.8 ± 0.5 kcal/mol
reaction energy: 13.2 ± 0.5 kcal/mol

reactant: CCC(O)CC[SiH3]
product: CC.O=CCC[SiH3]
barrier: 89.0 ± 0.5 kcal/mol
reaction energy: 13.1 ± 0.5 kcal/mol

---

reactant: CCC[C@H]1C[C@H]1CC
product: CC/C=C(/C)CCC
barrier: 71.8 ± 2.0 kcal/mol
reaction energy: -8.5 ± 0.3 kcal/mol

reactant: CCC[C@H]1C[C@H]1CC
product: C/C=C/C(C)CCC
barrier: 77.8 ± 0.3 kcal/mol
reaction energy: -8.3 ± 0.3 kcal/mol

---

reactant: CN[C@H](S)C1=C[C@H](NO)S1
product: CNC(S)C(=S)/C=C/NO
barrier: 12.3 ± 0.7 kcal/mol
reaction energy: -7.5 ± 0.7 kcal/mol

reactant: CN[C@H](S)C1=C[C@H](NO)S1
product: CNC(S)C(=S)/C=C\NO
barrier: 32.6 ± 0.7 kcal/mol
reaction energy: -11.1 ± 0.7 kcal/mol

reactant: CN[C@H](S)C1=C[C@H](NO)S1
product: C[NH2+][C@H]([S-])C1=C[C@H](NO)S1
barrier: 33.5 ± 0.7 kcal/mol
reaction energy: 17.8 ± 0.7 kcal/mol

reactant: CN[C@H](S)C1=C[C@H](NO)S1
product: CN[C@H](S)C1=C[C@H](O)NS1
barrier: 47.0 ± 0.7 kcal/mol
reaction energy: -42.5 ± 0.7 kcal/mol

---

reactant: N[C@H]1NO[C@H]1Cl
product: N=CN.O=CCl
barrier: 36.5 ± 2.1 kcal/mol
reaction energy: -42.2 ± 0.4 kcal/mol

reactant: N[C@H]1NO[C@H]1Cl
product: Cl.NC1=NOC1
barrier: 64.8 ± 0.5 kcal/mol
reaction energy: 8.0 ± 0.4 kcal/mol

reactant: N[C@H]1NO[C@H]1Cl
product: NC(C=O)NCl
barrier: 67.3 ± 0.5 kcal/mol
reaction energy: -21.9 ± 0.4 kcal/mol